Loss of propene, calculated (gas phase, no zero-point energy; products apart; closed-shell steps only; machine-learned potential)

(barrier, reaction energy; kJ/mol)
C=C=NC(OC)C(C)C → C=C/N=C/OC.C=CC: 238 ± 3, +41 ± 3
CC(C=O)CCl → C=CC.O=CCl: 240 ± 2, +83 ± 2
CC(C)C(C)C=O → C/C=C/O.C=CC: 245 ± 1, +137 ± 1
C=C=C(C(C)C)P(C)O → C=CC.CC#CP(C)O: 246 ± 3, +94 ± 3
CCC(C=O)C(C)C → C=CC.CC/C=C/O: 248 ± 1, +135 ± 1
CCCC(N)C=O → C=CC.N/C=C/O: 261 ± 2, +144 ± 2
C=C(C=O)C(=O)C(C)C → C=CC.CC(=C=O)C=O: 265 ± 2, +97 ± 2
C=CCC(C=O)CN(C)C → C=CC.CN(C)CC=C=O: 297 ± 3, +89 ± 3
C/C=N\CSC(C)C → C/C=N\CS.C=CC: 297 ± 2, +104 ± 2
C=CCC(C=O)C(=C)C → C=C(C)C=C=O.C=CC: 299 ± 2, +75 ± 2
COC(C)(Cl)N(C)C(C)C → C=CC.CNC(C)(Cl)OC: 306 ± 3, +76 ± 3
C=CCCC(C=O)C(C)(C)C → C=C(C=O)C(C)(C)C.C=CC: 402 ± 2, +73 ± 2